Calculated start, saddle point and product (gas phase, electronic energies; machine-learned potential, ±0.6 kcal/mol)

C=CC/N=C\C=C\Br → C=C/C=N\C=C/CBr ([1,5] hydrogen shift)

Start (Å)
C 1.48 -0.44 1.53
C 1.40 0.88 1.47
C 0.26 1.65 0.91
N -0.43 1.46 -0.14
Br 2.93 -1.32 2.34
C -0.17 0.33 -1.02
C -1.18 -0.75 -0.79
C -1.96 -1.25 -1.75
H 0.73 -1.12 1.17
H 2.18 1.48 1.93
H 0.01 2.54 1.48
H -0.26 0.69 -2.04
H 0.84 -0.07 -0.88
H -1.29 -1.12 0.22
H -1.89 -0.89 -2.77
H -2.67 -2.04 -1.54

Saddle point (Å), 28.7 kcal/mol above the start
C 1.26 -0.46 0.85
C 0.95 0.74 1.52
C 0.15 1.74 0.93
N -0.20 1.73 -0.34
Br 3.00 -1.18 1.17
C -0.19 0.52 -0.98
C -1.20 -0.49 -0.58
C -1.63 -1.46 -1.40
H 0.56 -1.28 0.75
H 1.60 1.07 2.31
H 0.03 2.68 1.45
H -0.06 0.59 -2.06
H 0.91 -0.04 -0.46
H -1.59 -0.40 0.42
H -1.25 -1.55 -2.40
H -2.37 -2.17 -1.08

Product (Å), -10.1 kcal/mol from the start
C 1.52 -0.76 0.97
C 0.96 0.48 1.55
C 0.41 1.48 0.84
N 0.35 1.56 -0.55
Br 3.44 -0.89 1.35
C -0.41 0.79 -1.23
C -1.35 -0.21 -0.73
C -2.06 -0.97 -1.57
H 1.10 -1.66 1.41
H 1.04 0.60 2.62
H 0.08 2.37 1.35
H -0.37 0.90 -2.32
H 1.44 -0.80 -0.11
H -1.47 -0.30 0.34
H -1.94 -0.88 -2.64
H -2.77 -1.70 -1.20

Changing bonds at start, saddle and product (Å; atoms numbered as listed): C6–H13 1.09, 1.35, 2.68; C1–H13 2.52, 1.42, 1.08


CO[C@@H](O)[C@H](C)C(C)C → CC(C)C(C)C=O.CO (loss of methanol)

Start (Å)
C 0.92 1.55 -2.70
O 0.75 0.69 -1.58
C -0.08 1.23 -0.60
O -1.40 1.36 -1.06
C 0.06 0.38 0.66
C 1.52 0.45 1.12
C -0.48 -1.06 0.45
C -1.96 -1.15 0.81
C 0.27 -2.11 1.27
H -0.03 1.73 -3.20
H 1.60 1.05 -3.38
H 1.34 2.51 -2.39
H 0.23 2.26 -0.38
H -1.70 0.48 -1.31
H -0.56 0.86 1.42
H 1.65 0.00 2.10
H 2.18 -0.05 0.41
H 1.83 1.50 1.19
H -0.34 -1.31 -0.60
H -2.36 -2.13 0.55
H -2.57 -0.39 0.31
H -2.09 -1.01 1.88
H 0.19 -1.90 2.34
H -0.18 -3.09 1.09
H 1.32 -2.17 1.02

Saddle point (Å), 43.2 kcal/mol above the start
C 1.06 1.59 -2.60
O 0.34 0.59 -1.88
C -0.52 1.16 -0.55
O -1.67 0.95 -1.14
C -0.07 0.35 0.65
C 1.43 0.56 0.83
C -0.51 -1.12 0.58
C -1.99 -1.26 0.93
C 0.30 -2.01 1.52
H 0.46 2.49 -2.72
H 1.31 1.19 -3.58
H 1.98 1.82 -2.06
H -0.16 2.20 -0.50
H -0.81 0.59 -2.07
H -0.58 0.83 1.50
H 1.77 0.21 1.80
H 1.99 0.03 0.06
H 1.69 1.62 0.76
H -0.35 -1.46 -0.44
H -2.31 -2.29 0.81
H -2.61 -0.63 0.29
H -2.16 -0.97 1.97
H 0.23 -1.66 2.55
H -0.08 -3.03 1.49
H 1.36 -2.05 1.25

Product (Å), 4.8 kcal/mol from the start
C 1.44 0.46 -3.43
O 0.93 -0.30 -2.36
C -0.97 1.55 0.02
O -1.16 1.26 -1.14
C -0.31 0.67 1.04
C 1.17 1.07 1.04
C -0.54 -0.82 0.79
C -2.03 -1.15 0.84
C 0.21 -1.67 1.81
H 1.66 1.49 -3.13
H 0.76 0.49 -4.28
H 2.37 -0.01 -3.75
H -1.23 2.57 0.37
H 0.11 0.12 -2.06
H -0.74 0.93 2.01
H 1.69 0.64 1.89
H 1.64 0.73 0.12
H 1.28 2.16 1.10
H -0.16 -1.06 -0.20
H -2.20 -2.21 0.66
H -2.59 -0.59 0.09
H -2.44 -0.92 1.83
H -0.08 -1.41 2.82
H -0.02 -2.73 1.66
H 1.29 -1.56 1.72

Bond lengths, start to saddle to product (Å; atoms in order): O2–C3 1.40, 1.68, 3.56; O4–H14 0.96, 1.31, 1.94; O2–H14 2.48, 1.16, 0.96


CC/C(OC)=C(\CC)SNCl → CC/C(OC)=C1\CCS1=N.Cl (loss of hydrogen chloride)

Start (Å)
C 1.90 -1.27 -0.05
C 0.47 -1.34 -0.57
C -0.16 0.02 -0.63
O 0.46 0.94 -1.45
C 0.79 0.48 -2.76
C -1.16 0.45 0.16
C -1.88 -0.42 1.16
C -1.21 -0.41 2.53
S -1.66 2.14 0.19
N -0.24 3.07 0.19
Cl 0.78 2.81 1.61
H 2.35 -2.26 -0.02
H 1.92 -0.85 0.96
H 2.52 -0.63 -0.68
H -0.13 -1.98 0.08
H 0.45 -1.81 -1.55
H 1.14 1.35 -3.30
H -0.09 0.08 -3.26
H 1.58 -0.27 -2.74
H -2.90 -0.04 1.25
H -1.97 -1.43 0.78
H -1.12 0.61 2.90
H -1.80 -0.99 3.25
H -0.21 -0.84 2.47
H 0.35 2.73 -0.57

Saddle point (Å), 52.7 kcal/mol above the start
C 1.85 -1.39 -0.08
C 0.39 -1.38 -0.51
C -0.14 0.01 -0.70
O 0.46 0.78 -1.65
C 0.72 0.16 -2.90
C -1.09 0.58 0.06
C -1.78 -0.12 1.22
C -0.92 -0.27 2.44
S -1.68 2.22 -0.23
N -0.48 3.27 -0.40
Cl 0.00 2.36 3.00
H 2.22 -2.41 0.01
H 1.98 -0.90 0.89
H 2.48 -0.86 -0.80
H -0.22 -1.91 0.22
H 0.28 -1.94 -1.44
H 1.05 0.95 -3.56
H -0.19 -0.29 -3.31
H 1.50 -0.60 -2.83
H -2.68 0.44 1.48
H -2.12 -1.11 0.92
H -0.48 1.01 2.74
H -1.42 -0.52 3.37
H 0.04 -0.74 2.30
H 0.42 2.80 -0.29

Product (Å), 12.0 kcal/mol from the start
C 1.53 -2.29 -0.94
C 0.07 -1.85 -1.00
C -0.09 -0.39 -0.74
O 0.46 0.51 -1.60
C 0.35 0.21 -2.98
C -0.66 0.09 0.38
C -1.25 -0.54 1.62
C -1.23 0.77 2.43
S -0.88 1.78 0.91
N 0.42 2.65 0.98
Cl -0.24 4.77 3.01
H 1.62 -3.35 -1.17
H 1.95 -2.11 0.05
H 2.14 -1.73 -1.66
H -0.52 -2.40 -0.26
H -0.36 -2.10 -1.97
H 0.75 1.07 -3.50
H -0.70 0.07 -3.26
H 0.92 -0.68 -3.26
H -2.25 -0.92 1.46
H -0.64 -1.34 2.05
H 0.10 3.90 2.04
H -2.14 1.06 2.95
H -0.37 0.86 3.09
H 1.22 2.09 1.30

Changing bonds at start, saddle and product (Å; atoms numbered as listed): C8–H22 1.09, 1.39, 3.43; N10–Cl11 1.77, 3.55, 3.01; C8–S9 3.50, 3.73, 1.86; Cl11–H22 3.18, 1.46, 1.35